Calculated reactions, lowest barriers found (gas phase, electronic energies; relative to separate molecules)

**C=CC(=C)C.NCC=C=O**
  CC1=CCC(=O)C(CN)C1   reaction energy -2.15 ± 0.03 eV, activation energy 1.43 ± 0.03 eV
  C=CC(C)(C)C(=O)/C=C/N   reaction energy -1.53 ± 0.03 eV, activation energy 1.88 ± 0.03 eV
  C=CC(C)COC#CCN   reaction energy 0.89 ± 0.03 eV, activation energy 2.38 ± 0.03 eV

* * *

**C=C=O.CS**
  CSC(C)=O   reaction energy -1.54 ± 0.02 eV, activation energy 1.42 ± 0.02 eV
  CSCC=O   reaction energy -0.91 ± 0.02 eV, activation energy 2.10 ± 0.09 eV
  CC(=O)CS   reaction energy -1.20 ± 0.02 eV, activation energy 2.71 ± 0.02 eV
  CCC(=O)S   reaction energy -1.48 ± 0.02 eV, activation energy 2.96 ± 0.09 eV
  C=C(O)CS   reaction energy -0.75 ± 0.02 eV, activation energy 3.23 ± 0.02 eV